Loss of hydrogen fluoride, calculated reaction energy and barrier (gas phase, electronic energies; products apart; closed-shell steps only; machine-learned potential, ±3 kJ/mol)

(reaction energy, barrier; kJ/mol)
CN1C(=O)CC1F → CN1C=CC1=O.F: 152, 247
O=C=C=C1N=NCC1F → F.O=C=C=C1C=CN=N1: 28, 254
CCP1[C@H](F)N[C@]1(F)C=O → CCP1C(=C=O)NC1F.F: 90, 232
CC(O)(F)N(N)P → CC(=O)N(N)P.F: 3, 113
C=C(OC)C(C)(F)Cl → C=C(Cl)C(=C)OC.F: 60, 270
CC[C@H](CN)[C@@](C)(F)[C@@H](C)N → CCC(CN)/C(C)=C(\C)N.F: 39, 261